Isomers, calculated energies in kJ/mol (gas phase, no zero-point energy; best shapes found; ±2 kJ/mol)

O=NOCOC(=O)O  0
O=C(O)OC[N+](=O)[O-]  11
O=C(O)O/C=[N+](\[O-])O  89
[O-][N+]1=COC(O)(O)O1  130